Lowest calculated barriers found (gas phase, no zero-point energy; relative to separate molecules; products apart, ions in contact; closed-shell steps only; ±0.7 kcal/mol)

C=C=C=CC1=NC(C)CO1
→ C=C=C=CC(=O)N=C(C)C: ΔE -1.8 kcal/mol; activation energy 67.7 kcal/mol
→ C=C=CC=C=NC(C)C=O: ΔE 14.8 kcal/mol; activation energy 89.6 kcal/mol

---

C[C@H]1N[C@@H]2N[C@@H]21.O=CON=S
→ C[C@H]1NC=[NH+][C@@H]1C=O.O=N[S-]: ΔE -46.6 kcal/mol; activation energy 31.4 kcal/mol
→ C[C@H]1N[C@@H]2N[C@@H]2[C@H](ON=S)O1: ΔE -33.5 kcal/mol; activation energy 58.5 kcal/mol

---

C/C=N\C(N)=O
→ C=C/N=C(/N)O: ΔE 13.1 kcal/mol; activation energy 32.9 kcal/mol
→ C/C=N\C(=N)O: ΔE 14.5 kcal/mol; activation energy 48.4 kcal/mol
→ CC(N)N=C=O: ΔE 1.4 kcal/mol; activation energy 49.6 kcal/mol
→ C=CN=C=O.N: ΔE 20.4 kcal/mol; activation energy 51.0 kcal/mol
→ NC1=NCCO1: ΔE 6.7 kcal/mol; activation energy 70.6 kcal/mol

---

FC(F)Br.N/C=C(\Cl)ON
→ Br.N=CC(Cl)(ON)C(F)F: ΔE -7.4 kcal/mol; activation energy 59.0 kcal/mol
→ NO[C@H](Cl)[C@@H](N)C(F)(F)Br: ΔE -26.6 kcal/mol; activation energy 60.2 kcal/mol

---

[CH2+]CC(F)(F)F
→ FCC[C+](F)F: ΔE -17.3 kcal/mol; activation energy 1.8 kcal/mol

---

C=C(O)C(OC)B(C)[SiH2]CC
→ C=O.CC[SiH2]B(C)/C=C(\C)O: ΔE 2.5 kcal/mol; activation energy 50.9 kcal/mol
→ CC[SiH2]B(C)C(OC)C(C)=O: ΔE -9.6 kcal/mol; activation energy 57.9 kcal/mol
→ C=C=O.CC[SiH2]B(C)COC: ΔE 20.0 kcal/mol; activation energy 79.3 kcal/mol